Computed barriers and reaction energies (gas phase, no zero-point energy; products in contact)

C=C(C#N)[Si@@:1]1(C)N[C@H:2]1C → C=C(C#N)[Si-:1](C)/[NH+]=[CH:2]\C (ring opening): broken Si1–C2; Ea = 44.2 ± 2.1 kcal/mol, ΔE 14.5 ± 0.7 kcal/mol

C=C(C#N)[Si@@]1(C)[NH:1][C@H:2]1[CH3:3] → C=C(C#N)[Si](C)([NH2:1])[CH:2]=[CH2:3] (rearrangement): broken N1–C2, C3–H4; formed N1–H4; Ea = 53.3 ± 0.7 kcal/mol, ΔE -28.6 ± 0.6 kcal/mol

C[C:3](C)([CH2:1][N+:2]#N)[CH3:4] → C[C+:3](C)[CH2:1][CH3:4].N#[N:2] (loss of nitrogen): broken C1–N2, C3–C4; formed C1–C4; Ea = 5.1 ± 0.5 kcal/mol, ΔE -16.5 ± 0.5 kcal/mol

CC(C)(C[N+]#[N:1])[CH3:2] → CC1(C)CN=[NH+:1][CH2:2]1 (rearrangement): broken C2–H3; formed N1–C2, N1–H3; Ea = 73.4 ± 0.5 kcal/mol, ΔE 0.8 ± 0.5 kcal/mol